Isomers, calculated energies in kcal/mol (gas phase, electronic energies; best shapes found; ±0.6 kcal/mol)

O=[N+]([O-])/C=C\O[N+](=O)[O-]  0.0
O=C/C=[N+](/[O-])O[N+](=O)[O-]  5.4
O=[N+]([O-])OC=C=[N+]([O-])O  36.7

---

CCCC(Cl)CN  0.0
CCC(CN)CCl  2.8
CCC[C-](Cl)C[NH3+]  64.5

---

CC1=C(C#N)OCC=C1  0.0
CC1=CC=COC1C#N  1.8
C=C/C=C(/C)C(=O)C#N  5.5
C=C1C=CCOC1C#N  6.1
CC1=CC=COC1=C=N  25.6
C=C1C=CCOC1=C=N  32.9

---

FC/C=C\c1cccs1  0.0
F[C@@H]1C[C@H]1c1cccs1  8.7
F/C=C/C=C1\CC=CS1  15.6
C=C/C=C1/SC=CC1F  15.8
FCC=C=C1C=CCS1  29.5
C=C=CC(=S)/C=C\CF  46.8